Computed reactions, easiest found (gas phase, electronic energies; products apart; ±0.018 eV)

# C#Cc1ccc(CCO)o1
→ C#CC1=CCC(=C)O1.C=O: barrier 2.30 eV; reaction energy 1.65 eV
→ C#CC(=O)C=C=CCCO: barrier 4.03 eV; reaction energy 1.40 eV
→ C#Cc1ccc(C)o1.C=O: barrier 4.05 eV; reaction energy 0.82 eV